Calculated reactions, lowest barriers found (gas phase, electronic energies; reactants and products apart; closed-shell steps only)

reaction, barrier, reaction energy (kJ/mol)
CO[C@]1(O)[C@H](C)OC[Si@H]1C>>CO.C[C@@H]1OC[Si@@H](C)C1=O  212 ± 3  +50 ± 3
CC#CC(C)Cl.CCOOC#N>>C=C=C(C(=N)OOCC)C(C)Cl  117 ± 4  -120 ± 4
CSC(C)C(=C=O)C(=O)Cl>>C/C=C(/C=O)C(=O)Cl.C=S  220 ± 3  +133 ± 3
CSC(C)C(=C=O)C(=O)Cl>>CS/C(C)=C(/C=O)C(=O)Cl  245 ± 3  +26 ± 3
CSC(C)C(=C=O)C(=O)Cl>>C=CC(=C=O)C(=O)Cl.CS  284 ± 9  +97 ± 3
CSC(C)C(=C=O)C(=O)Cl>>C=CSC.O=C(Cl)C#CO  286 ± 3  +262 ± 3
CSC(C)C(=C=O)C(=O)Cl>>CC1SCC(=O)/C1=C(\O)Cl  299 ± 3  -54 ± 3
CSC(C)C(=C=O)C(=O)Cl>>C=CSC.O=C=C=C(O)Cl  301 ± 3  +216 ± 3
CSC(C)C(=C=O)C(=O)Cl>>CS[C@H]1CC(=O)[C@H]1C(=O)Cl  369 ± 3  +29 ± 3
CO[C@H]1C=C=N[C@]2(O)CN12>>CO/C=C\C#N.OC1=NC1  78 ± 3  -59 ± 3
CO[C@H]1C=C=N[C@]2(O)CN12>>CO/C=C/C#N.OC1=NC1  92 ± 3  -65 ± 3
CO[C@H]1C=C=N[C@]2(O)CN12>>COC1C=C=NC(=O)CN1  191 ± 3  -130 ± 3
CCC(O)CNC>>C/C=C\CNC.O  310 ± 2  +69 ± 2
CCC(O)CNC>>CC/C=C/NC.O  311 ± 2  +44 ± 2
CCC(O)CNC>>CC.CNCC=O  385 ± 2  +68 ± 2
CCC(O)CNC>>CCC=O.CNC  396 ± 2  +70 ± 2
C/C(=C/N)C(P)C(C)C>>C/C(C=N)=C/C(C)C.P  224 ± 3  +72 ± 3
C/C(=C/N)C(P)C(C)C>>C[C@H]1C[C@@](C)(CN)[C@H]1P  437 ± 3  +24 ± 3
COn1cccnc1=O>>CO/N=C/C=C\N=C=O  70 ± 3  +39 ± 3
COn1cccnc1=O>>C=O.Oc1ncccn1  195 ± 3  -118 ± 3
COn1cccnc1=O>>C=O.O=C1N=CCC=N1  224 ± 3  -6 ± 3
C/C(Br)=C\C1CCCC1>>Br.CC#CC1CCCC1  264 ± 3  +124 ± 3
C/C(Br)=C\C1CCCC1>>Br.C=C=CC1CCCC1  270 ± 3  +138 ± 3
C/C(Br)=C\C1CCCC1>>C=C(Br)/C=C/CCCC  309 ± 3  +55 ± 3
C/C(Br)=C\C1CCCC1>>C[C@]1(Br)C[C@H]2CC[C@@H]1C2  513 ± 3  -63 ± 3
C#CCN=C.CCC(N)P>>C#CCNCPC(N)CC  167 ± 3  -90 ± 3
C#CCN=C.CCC(N)P>>C#CCNCNC(P)CC  189 ± 3  -63 ± 3
C#CCN=C.CCC(N)P>>C=NCC(=C)[C@H](C)[C@@H](N)P  310 ± 9  -153 ± 3
C=CNCO.O=c1ncc(=S)oo1>>OC/N=C\CC1(O)N=CC(=S)OO1  137 ± 4  -53 ± 4
C=C1CCNCN1N>>C=NCC/C(C)=N/N  213 ± 2  +19 ± 2
C=C1CCNCN1N>>C=NCCC(=C)NN  286 ± 9  +60 ± 2
C=C1CCNCN1N>>C=C1[CH-]C[NH2+]CN1N  303 ± 2  +271 ± 2
C=C1CCNCN1N>>C=NCN(N)C(=C)C  470 ± 2  +69 ± 2
COC(=O)C(=O)CN.F>>COC(=O)C(O)(F)CN  145 ± 3  -60 ± 3